Calculated reactions, lowest barriers found (electronic energies, gas phase; products apart; closed-shell steps only; ±2 kJ/mol)

OCC1=CB1
1. C=C=CBO; activation energy 237 kJ/mol, ΔE = -173 kJ/mol
2. B=CC1CO1; activation energy 298 kJ/mol, ΔE = +141 kJ/mol
3. B1CC12CO2; activation energy 358 kJ/mol, ΔE = +162 kJ/mol
4. O=CC1=CB1.[H][H]; activation energy 402 kJ/mol, ΔE = +123 kJ/mol  (loss of hydrogen)


O=C(CCc1ccccc1)O[O-]
1. [O-]C1(CCc2ccccc2)OO1; activation energy 51 kJ/mol, ΔE = +28 kJ/mol  (ring closure (ring of 3))
2. [O-]/C(=C\Cc1ccccc1)OO; activation energy 84 kJ/mol, ΔE = +14 kJ/mol  ([1,4] hydrogen shift)
3. O=C([O-])CC[C@]12C=CC=C[C@H]1O2; activation energy 84 kJ/mol, ΔE = -135 kJ/mol
4. C=C([O-])OOC1C=CC=CC1=C; activation energy 252 kJ/mol, ΔE = +207 kJ/mol  ([3,4] sigmatropic shift)
5. C=C([O-])OOCc1ccccc1; activation energy 285 kJ/mol, ΔE = +84 kJ/mol  ([1,4] shift of a group)
6. O=C([O-])CCOc1ccccc1; activation energy 351 kJ/mol, ΔE = -277 kJ/mol